Computed reactions and barriers (gas phase, electronic energies; reactants and products apart)

reactant: C[P:3](C)(C)=[CH2:2].Cl[CH3:1]
product: C[P:3](C)(C)([CH2:1]Cl)[CH3:2]
bonds: broken C1–H4; formed C1–P3, H4–C2
barrier: 123 ± 2 kJ/mol
reaction energy: -2 ± 2 kJ/mol

reactant: C[P:3](C)(C)=[CH2:2].Cl[CH3:1]
product: C[P:3](C)C.Cl[CH2:1][CH3:2]
bonds: broken C1–H4, C2–P3; formed C1–C2, H4–C2
barrier: 246 ± 2 kJ/mol
reaction energy: -120 ± 2 kJ/mol

reactant: C=[P:2](C)(C)[CH3:3].Cl[CH3:1]
product: C=[P:2](C)(C)[CH2:1]Cl.[CH4:3]
bonds: broken C1–H4, P2–C3; formed C1–P2, H4–C3
barrier: 393 ± 3 kJ/mol
reaction energy: -3 ± 2 kJ/mol

* * *

reactant: O[C:1](CCCl)=[O:2].[ClH:3]
product: O[C:1](CCCl)([OH:2])[Cl:3]
bonds: broken Cl3–H4; formed C1–Cl3, O2–H4
barrier: 94 ± 2 kJ/mol
reaction energy: 18 ± 2 kJ/mol

reactant: O=[C:2](O)[CH2:1]CCl.[ClH:3]
product: ClC[CH3:1].O=[C:2](O)[Cl:3]
bonds: broken C1–C2, Cl3–H4; formed C1–H4, C2–Cl3
barrier: 317 ± 2 kJ/mol
reaction energy: 34 ± 2 kJ/mol

* * *

reactant: C1[CH2:4][CH:3]([CH2:1][Cl:2])[CH2:5]1.[BrH:6]
product: C1[CH2:4][CH2:1][CH:3]=[CH:5]1.[BrH:6].[ClH:2]
bonds: broken C1–Cl2, C3–C4, C5–H7, Br6–H8; formed C1–C4, Cl2–H8, H7–Br6
barrier: 178 ± 2 kJ/mol
reaction energy: -8 ± 2 kJ/mol

reactant: Cl[CH2:1][CH:2]1CC[CH2:3]1.[BrH:4]
product: Cl/[CH:1]=[CH:2]\CC[CH3:3].[BrH:4]
bonds: broken C1–H5, C2–C3, Br4–H6; formed C3–H6, H5–Br4
barrier: 209 ± 2 kJ/mol
reaction energy: -16 ± 2 kJ/mol

* * *

reactant: Cl[CH2:1][F:2].[BrH:3]
product: Cl[CH2:1][Br:3].[FH:2]
bonds: broken C1–F2, Br3–H4; formed C1–Br3, F2–H4
barrier: 210 ± 1 kJ/mol
reaction energy: -21 ± 1 kJ/mol

reactant: F[CH2:1][Cl:2].[BrH:3]
product: F[CH2:1][Br:3].[ClH:2]
bonds: broken C1–Cl2, Br3–H4; formed C1–Br3, Cl2–H4
barrier: 222 ± 1 kJ/mol
reaction energy: -4 ± 1 kJ/mol